Loss of hydrogen fluoride, calculated reaction energy and barrier (gas phase, electronic energies; products apart; closed-shell steps only; machine-learned potential)

(reaction energy, barrier; kcal/mol)
CC(O)(F)P>>CC(O)=P.F  +11.1 ± 0.3  46.3 ± 0.3
CS/C=C(/[SiH3])CCC(F)F>>CS/C=C(/[SiH3])C/C=C/F.F  +22.7 ± 0.7  70.7 ± 0.7
CC1=CCCC1(C)F>>CC1=C(C)CC=C1.F  +12.8 ± 0.6  53.6 ± 0.6
C[C@@H](C=O)[C@@H](F)S>>CC(C=O)C=S.F  +12.1 ± 0.5  47.1 ± 0.5
CC1(C)NNC1(F)Cl>>CC1(C)N=[NH+][C-]1Cl.F  +38.6 ± 0.6  46.2 ± 0.6
C/N=C(/Cl)CC(F)Cl>>ClC1=NCC(Cl)C1.F  -8.1 ± 0.6  91.8 ± 2.1